Calculated reaction path (electronic energies, gas phase; ±0.5 kcal/mol)

NC(=O)NC(CC(=O)O)C(=O)O → NC1=NC(C(=O)O)CC(O)(O)O1

20
reactant, positions in Å
N -0.953 -0.340 -0.556
C 0.009 -0.740 0.443
C -0.621 -0.598 1.824
O -1.769 -0.831 2.072
O 0.287 -0.268 2.763
C -1.428 0.946 -0.509
N -2.207 1.305 -1.588
O -1.162 1.706 0.404
C 1.353 -0.036 0.303
C 1.993 -0.373 -1.013
O 1.563 -1.155 -1.826
O 3.140 0.301 -1.196
H -0.846 -0.774 -1.457
H 0.162 -1.813 0.311
H -0.198 -0.233 3.597
H -2.717 2.157 -1.430
H -2.745 0.573 -2.020
H 2.039 -0.334 1.095
H 1.229 1.043 0.380
H 3.487 0.026 -2.055

20
transition state, 45.6 kcal/mol above the reactant
N -0.817 -0.797 -0.643
C 0.010 -0.954 0.547
C -0.754 -0.559 1.794
O -1.757 0.099 1.831
O -0.134 -1.020 2.902
C -1.012 0.511 -0.931
N -2.147 0.851 -1.561
O -0.103 1.390 -0.773
C 1.355 -0.152 0.532
C 1.523 0.387 -0.847
O 1.297 -0.398 -1.843
O 2.414 1.348 -1.004
H 0.298 -0.840 -1.531
H 0.245 -2.012 0.640
H -0.648 -0.706 3.655
H -2.293 1.817 -1.788
H -2.930 0.234 -1.469
H 2.197 -0.812 0.742
H 1.367 0.672 1.239
H 2.505 1.503 -1.953

20
product, 24.0 kcal/mol relative to the reactant
N -1.250 -0.445 -0.206
C -0.143 -0.790 0.654
C -0.629 -0.890 2.087
O -1.494 -0.227 2.584
O 0.095 -1.799 2.774
C -1.089 0.461 -1.082
N -2.099 0.843 -1.923
O 0.051 1.141 -1.384
C 1.000 0.226 0.616
C 1.254 0.595 -0.825
O 1.664 -0.480 -1.614
O 2.216 1.556 -0.894
H 0.911 -1.057 -1.777
H 0.240 -1.776 0.380
H -0.221 -1.764 3.687
H -1.982 1.748 -2.342
H -3.017 0.642 -1.569
H 1.911 -0.181 1.044
H 0.720 1.135 1.148
H 2.484 1.627 -1.816

Changing bonds at start, saddle and product (Å; atoms numbered as listed): N1–H13 1.01, 1.43, 2.74; O8–C10 4.03, 1.91, 1.43; O11–H13 2.47, 1.14, 0.96


CC(=O)[C@H]1COC=C[C@@H]1C → C=C1O[C@H]2C[C@H](C)[C@@H]1CO2

22
reactant, positions in Å
C 1.791 1.654 0.735
C 0.360 1.728 0.268
O -0.093 2.752 -0.193
C -0.537 0.499 0.440
C -1.670 0.543 -0.572
O -1.192 0.425 -1.911
C -0.221 -0.502 -2.085
C 0.431 -1.140 -1.109
C 0.192 -0.848 0.344
C -0.575 -1.966 1.050
H 1.849 1.258 1.749
H 2.224 2.649 0.698
H 2.358 0.985 0.088
H -0.974 0.600 1.441
H -2.195 1.490 -0.532
H -2.369 -0.275 -0.382
H -0.016 -0.663 -3.133
H 1.171 -1.875 -1.392
H 1.160 -0.764 0.840
H -0.063 -2.919 0.925
H -1.578 -2.076 0.637
H -0.661 -1.762 2.119

22
transition state, 61.8 kcal/mol above the reactant
C 1.812 1.613 0.702
C 0.495 1.688 0.238
O 0.118 2.398 -0.717
C -0.482 0.577 0.716
C -1.707 0.612 -0.167
O -1.388 0.213 -1.538
C -0.192 -0.211 -1.820
C 0.789 -0.646 -0.876
C 0.210 -0.787 0.527
C -0.693 -1.999 0.715
H 2.062 1.048 1.589
H 2.539 2.304 0.304
H 1.541 0.240 -0.663
H -0.789 0.725 1.754
H -2.095 1.618 -0.274
H -2.487 -0.068 0.166
H -0.027 -0.279 -2.888
H 1.396 -1.458 -1.273
H 1.044 -0.855 1.223
H -0.111 -2.917 0.650
H -1.476 -2.053 -0.041
H -1.171 -1.973 1.695

22
product, 1.1 kcal/mol relative to the reactant
C 0.979 2.510 1.008
C 0.509 1.527 0.244
O 0.816 1.464 -1.094
C -0.368 0.389 0.672
C -1.619 0.445 -0.202
O -1.228 0.484 -1.582
C 0.160 0.369 -1.726
C 0.659 -0.939 -1.133
C 0.407 -0.910 0.392
C -0.303 -2.158 0.893
H 0.725 2.538 2.055
H 1.609 3.282 0.595
H 1.716 -1.061 -1.365
H -0.630 0.486 1.725
H -2.190 1.349 0.007
H -2.262 -0.421 -0.041
H 0.372 0.468 -2.785
H 0.112 -1.755 -1.606
H 1.364 -0.827 0.909
H 0.306 -3.040 0.701
H -1.259 -2.305 0.390
H -0.486 -2.102 1.966

Bond lengths, start to saddle to product (Å; atoms in order): C1–H13 1.09, 1.95, 4.35; O3–C7 3.77, 2.85, 1.42; C8–H13 3.11, 1.18, 1.09


C=C/C=C\CNC → C/C=C\C=C\NC ([1,5] hydrogen shift)

18
reactant, positions in Å
C 0.499 1.764 -2.003
C -0.600 1.003 -1.986
C -1.374 0.636 -0.799
C -0.897 0.367 0.425
C 0.541 0.328 0.866
N 0.845 -0.735 1.817
C 0.610 -2.064 1.270
H 0.902 2.203 -1.101
H 1.004 1.988 -2.932
H -0.988 0.645 -2.933
H -2.445 0.552 -0.946
H -1.618 0.112 1.196
H 1.194 0.204 0.000
H 0.813 1.278 1.332
H 0.288 -0.609 2.652
H 1.303 -2.232 0.444
H 0.815 -2.808 2.036
H -0.406 -2.222 0.891

18
transition state, 33.3 kcal/mol above the reactant
C 0.829 1.557 -1.524
C -0.434 1.154 -1.993
C -1.369 0.592 -1.124
C -1.000 0.129 0.130
C 0.294 0.336 0.708
N 0.840 -0.633 1.583
C 0.295 -1.972 1.601
H 0.881 2.315 -0.752
H 1.629 1.645 -2.252
H -0.596 1.025 -3.055
H -2.327 0.279 -1.518
H -1.629 -0.638 0.567
H 0.974 0.573 -0.467
H 0.547 1.335 1.045
H 1.055 -0.274 2.498
H 0.239 -2.346 0.579
H 0.965 -2.619 2.163
H -0.706 -2.050 2.040

18
product, -9.3 kcal/mol relative to the reactant
C 1.075 1.621 -1.795
C -0.392 1.366 -1.956
C -1.139 0.506 -1.245
C -0.731 -0.331 -0.119
C 0.145 0.051 0.830
N 0.606 -0.731 1.871
C -0.037 -1.996 2.137
H 1.268 2.520 -1.205
H 1.542 1.774 -2.767
H -0.892 1.916 -2.744
H -2.176 0.397 -1.547
H -1.207 -1.300 -0.038
H 1.567 0.787 -1.298
H 0.571 1.045 0.805
H 0.869 -0.210 2.688
H 0.112 -2.667 1.293
H 0.417 -2.447 3.015
H -1.115 -1.894 2.305

Changing bonds at start, saddle and product (Å; atoms numbered as listed): C5–H13 1.09, 1.38, 2.66; C1–H13 2.63, 1.45, 1.09